Isomers by computed energy, kcal/mol (gas phase, no zero-point energy; best shapes found; ±0.6 kcal/mol)

| isomer | energy |
|---|---|
| CC1(C)C=NCC1=O | 0.0 |
| CC1=C(O)C=NC1C | 4.9 |
| CC1(C)C=NC=C1O | 10.4 |
| CC1=CN=CC1(C)O | 12.2 |
| C[C@]12CN=C[C@@]1(O)C2 | 21.2 |
| C[C@]12C[C@H]1N=C[C@@H]2O | 21.9 |
| CC(C)/C=N\C=C=O | 26.9 |

| isomer | energy |
|---|---|
| C=CC(=O)C(F)=C=NC#N | 0.0 |
| N#CN=C=C(F)CC=C=O | 3.8 |
| N#CN(C#CF)OC1=CC1 | 121.5 |